Calculated reactions (gas phase, electronic energies; ±0.6 kcal/mol)

Reactant: C/N=C(/N)OC#CCl
Product: CN=C=N.O=C=CCl
Barrier: 23.7 kcal/mol

Reactant: C/N=C(/N)OC#CCl
Product: CN=C=N.OC#CCl
Barrier: 31.5 kcal/mol